[R]C=C=C with hydrogen cyanide (addition): computed barriers against R (gas phase, no zero-point energy; relative to separate molecules; lowest routes found; ±2 kJ/mol)

R = fluoro: C#N.C=C=CF → C=NCC#CF

barrier, kJ/mol
C#N.C=C=CC(C)C → C=NCC#CC(C)C: 174
C#N.C=C=CCOC → C=NCC#CCOC: 180
C#N.C=C=CC(=O)O → C=NCC#CC(=O)O: 183
C#N.C=C=CBr → C=NCC#CBr: 186
C#N.C=C=CF → C=NCC#CF: 194